[1,2] shift of a group: 12 computed examples (gas phase, electronic energies; closed-shell steps only; machine-learned potential)

reaction energy in kJ/mol
CCCP1=CN=NC=1 → CCCC1N=NC=P1: +12 ± 2
O=[N+]([O-])/C=C\C1CC1 → O=NO/C=C\C1CC1: +1 ± 2
CC(=S)B1CCOC1 → C[B-]1(C#[S+])CCOC1: +71 ± 2
C=C(C1CC1)[N+](=O)[O-] → C=C(ON=O)C1CC1: +5 ± 2
N#CC1=NCOCO1 → [C-]#[N+]C1=NCOCO1: +78 ± 2
N#C/C=C\C1CC1 → [C-]#[N+]/C=C\C1CC1: +97 ± 2
CO/C=C(/C1CC1)[N+](=O)[O-] → CO/C=C(\ON=O)C1CC1: +1 ± 3
O=[N+]([O-])/C=C(\O)C1CC1 → O=NO/C=C(\O)C1CC1: +53 ± 3
O=NC1=CC(=O)O1 → O=C1OC1C#[N+][O-]: -8 ± 9
N#C/C=C(\C1CC1)[N+](=O)[O-] → N#C/C=C(/ON=O)C1CC1: -10 ± 3
CS[C@H]1OCC[C@H](O)O1 → C[S+]1[CH-]OCCC(O)O1: +232 ± 3
FC1BC=C(CBr)CN1 → F[BH-]1C=[NH+]CC(CBr)=C1: -107 ± 3